Partners for COc1ccco1: lowest calculated barriers found (gas phase, no zero-point energy; relative to separate molecules; machine-learned potential, ±0.6 kcal/mol)

| partner | products | barrier (kcal/mol) | reaction energy (kcal/mol) |
|---|---|---|---|
| ozone | CO[C@]12OC=C[C@H]1OOO2 | 1 | -50 |
| methylborane | CBC1C=C(OC)OC1 | 6 | -17 |
| phosphaethene | CO[C@]12C=C[C@H](CP1)O2 | 9 | -22 |
| nitrone | CO[C@]12OC=C[C@H]1CN(C)O2 | 17 | -28 |
| cyclopentadiene | CO[C@]12C=C[C@H](O1)[C@H]1C=CC[C@H]12 | 22 | -14 |
| 1,3-butadiene | C=C[C@H]1C[C@]2(OC)C=C[C@H]1O2 | 25 | -12 |
| silane | CO[C@H]1C=C[C@H]([SiH3])O1 | 35 | -11 |
| phenol | CO[C@]1([C@@H]2C=CC=CC2=O)CC=CO1 | 36 | 7 |
| pyridine | CO[C@]12C=C[C@H](O1)[C@@H]1C=NC=C[C@@H]12 | 39 | 16 |
| pyrrole | COC1=C[C@H]([C@@H]2C=CC=N2)CO1 | 41 | 3 |